Easiest reactions found, calculated (gas phase, electronic energies; reactants and products apart; closed-shell steps only; ±2 kJ/mol)

reaction, reaction energy, barrier (kJ/mol)
BC1=NC(=S)CC1=S>>S=C1CC2SBC2=N1,-92,218
BC1=NC(=S)CC1=S>>S=C1CC(S)=C2BN12,29,273
BC1=NC(=S)CC1=S>>S=C1CC23S[BH-]2C3=[NH+]1,-84,309
N=C1CO1.O=C=C(O)S>>NC1(C(=O)C(=O)S)CO1,-219,70
N=C1CO1.O=C=C(O)S>>O=C1N[C@@]2(CO2)S[C@H]1O,-260,163
CC(C)C#CC(C)C(C)C>>C=CC.CC=C=CC(C)C,111,256
CC(C)C#CC(C)C(C)C>>CC(C)[C@@H](C)/C=C1/C[C@@H]1C,34,441
CC(C)C#CC(C)C(C)C>>C#CC(C)C.C=CC(C)C,119,449